Computed activation energies (gas phase, no zero-point energy; relative to separate molecules; from a machine-learned potential)

From CS/C=C(/O)SC(C)(F)NS
1. CC(=N)F.CSC(S)C(O)=S; Ea = 45.8 ± 2.1 kcal/mol
2. CS/C=C(/O)S/C(C)=N/S.F; Ea = 49.1 ± 0.8 kcal/mol  (loss of hydrogen fluoride)
3. CSCC(=O)SC(C)(F)NS; Ea = 52.9 ± 0.8 kcal/mol  ([1,3] hydrogen shift)
From COC(F)=C=S.SC1=C(Cl)OC1
1. CO/C(F)=C\[S-].S=C1C[O+]=C1Cl; Ea = 15.1 ± 2.2 kcal/mol  (hydrogen transfer between molecules)
2. COC(F)C#[S+].[S-]C1=C(Cl)OC1; Ea = 20.2 ± 2.2 kcal/mol  (hydrogen transfer between molecules)
3. CO/C(F)=C/SC1(Cl)OC=C1S; Ea = 22.0 ± 0.9 kcal/mol  (addition)
From C[C@@H]1CCO[C@](C)(O)C1
1. CC(=O)CC(C)CCO; Ea = 45.6 ± 0.4 kcal/mol
2. CC(=O)OCCC(C)C; Ea = 81.7 ± 0.4 kcal/mol
3. C.CC1CCOC(=O)C1; Ea = 82.1 ± 0.4 kcal/mol  (loss of methane)
From BrC1BC1.CN(S)C=O
1. CC(Br)BCN(S)C=O; Ea = 9.5 ± 0.6 kcal/mol
From COC(C)C(C)=C1CC1
1. C/C=C(\C)C1CC1.C=O; Ea = 45.6 ± 0.4 kcal/mol  (loss of formaldehyde)
2. C/C=C(/C)C1CC1.C=O; Ea = 47.6 ± 0.4 kcal/mol  (loss of formaldehyde)
3. C=C(C)C(=C)C(C)OC; Ea = 62.7 ± 2.1 kcal/mol
4. C=C/C=C(\C)C(C)OC; Ea = 82.2 ± 0.4 kcal/mol
From CC1=C(Cl)C(C#N)NCO1
1. C=N.CC(=O)/C(Cl)=C\C#N; Ea = 38.6 ± 0.7 kcal/mol  (retro-[4+2] cycloaddition)
2. C=N[C@@H](C#N)[C@@H](Cl)C(C)=O; Ea = 54.6 ± 0.7 kcal/mol
3. C=N[C@@H](C#N)[C@H](Cl)C(C)=O; Ea = 55.1 ± 0.7 kcal/mol
4. C/C(OC=N)=C(\Cl)C=C=N; Ea = 71.5 ± 0.7 kcal/mol